Computed reactions, easiest found (electronic energies, gas phase)

Reactant: C=C(N)C1=C(SSN)CC1
Product: C=C(N)C(=C)C(=C)SSN
Reaction energy: -2 ± 3 kJ/mol
Barrier: 159 ± 3 kJ/mol

Reactant: C=C(N)C1=C(SSN)CC1
Product: NSC/C(N)=C1/CCC1=S
Reaction energy: -9 ± 3 kJ/mol
Barrier: 162 ± 3 kJ/mol

Reactant: C=C(N)C1=C(SSN)CC1
Product: NSSC12CCC1=C(N)C2
Reaction energy: 134 ± 3 kJ/mol
Barrier: 244 ± 3 kJ/mol

Reactant: C=C(N)C1=C(SSN)CC1
Product: N=S1CC(N)=C2CCC2S1
Reaction energy: 80 ± 3 kJ/mol
Barrier: 251 ± 9 kJ/mol